Substituent effects on [R]C1CC[C+](C)C1 (ring opening), computed (gas phase, no zero-point energy; lowest routes found; ±0.5 kcal/mol)

R = 2-furyl: C[C+]1CCC(c2ccco2)C1 → C=C(C)CC/C=C1/C=CC=[O+]1

| R | barrier (kcal/mol) | reaction energy (kcal/mol) |
|---|---|---|
| 4-aminophenyl | 4 | -10 |
| 4-methoxyphenyl | 8 | -3 |
| methoxy | 9 | +3 |
| amino | 9 | -13 |
| 2-furyl | 10 | +2 |
| mercapto | 13 | +10 |
| hydroxy | 14 | +7 |
| isopropenyl | 30 | +22 |
| oxiranyl | 33 | +31 |